[1,5] hydrogen shift, calculated (gas phase, no zero-point energy; closed-shell steps only; machine-learned potential)

(reaction energy, barrier; kcal/mol)
- BNC(=C/N)/C(Br)=N/C#N → BN/C(C=N)=C(\Br)NC#N: 9.3 ± 0.7, 12.6 ± 0.7
- CC(/C(F)=C/O)=C(\N)O → C/C(C(N)=O)=C(\F)CO: -17.8 ± 0.6, 20.2 ± 0.6
- N=C=C1OC(=N)C1CS → N=CC1=[O+]C(=N)C1C[S-]: 26.8 ± 2.1, 35.8 ± 2.1
- C=C(C=O)SC(=C)C(C)N → C=C(S/C(C)=C\[O-])C(C)=[NH2+]: 28.8 ± 2.1, 40.6 ± 0.7
- C=C=C(C)C(=O)C(C)C → C#C/C(C)=C(\O)C(C)C: 10.0 ± 0.4, 47.0 ± 0.4
- C=C(F)C=C=CN=C=S → C/C(F)=C\C#CN=C=S: -1.9 ± 0.6, 49.4 ± 0.6
- C=NC(=C=O)C#CC(N)ON → C=NC(=C=C=C(N)ON)C=O: -4.1 ± 0.8, 63.6 ± 0.8
- C=C=C(C)/C(F)=C(/C)C(C)Cl → C=C/C(C)=C(/F)C(=C)C(C)Cl: -11.3 ± 0.8, 68.5 ± 0.8
- C/N=C1\C[C@H](C)[C@@](F)(Br)C1=O → C=NC1=C(O)[C@](F)(Br)[C@@H](C)C1: 0.1 ± 0.8, 77.7 ± 2.2
- CC(Cl)c1cccs1 → C/C(Cl)=C1/C=CCS1: 13.2 ± 0.6, 93.4 ± 0.6
- FC(F)(F)CC(Cl)c1cccs1 → FC(F)(F)C/C(Cl)=C1/C=CCS1: 13.0 ± 0.8, 94.6 ± 0.8
- Cc1cnc(C)[nH]1 → C=C1C=NC(C)N1: 24.4 ± 0.5, 95.0 ± 0.5
- O=CC1=CCN(O)C1=O → O=Cc1ccn(O)c1O: -1.4 ± 0.6, 98.4 ± 0.7
- Nc1ccc(CC(S)Cl)cc1 → N=C1C=CC(CC(S)Cl)C=C1: 28.7 ± 0.8, 109.2 ± 0.8
- CSCC(Cl)c1ccncc1 → C/[S+]=C\C(Cl)C1=CC[N-]C=C1: 69.8 ± 2.2, 111.2 ± 2.1